Ring closure (ring of 5), calculated (gas phase, no zero-point energy; closed-shell steps only; ±0.6 kcal/mol)

(reaction energy, barrier; kcal/mol)
- [CH2+]c1ccc(C(C)(C)C)cc1 → CC(C)(C)C12C=C[C+](C=C1)C2: +68.4, 69.8
- C=C(N)C(=O)C(=C)Cl → [NH2+]=C1CCC(Cl)=C1[O-]: -4.9, 29.8
- CC/C(N)=C(\C)OC=S → CCC1=C(C)OC([S-])[NH2+]1: +16.4, 20.3
- C=CCc1ccc([CH2+])cc1 → C=CCC12C=C[C+](C=C1)C2: +69.6, 71.7
- [CH2+]c1ccc(C(=O)OC)cc1 → COC(=O)C12C=C[C+](C=C1)C2: +68.5, 79.0
- [CH2+]c1ccc(C2CO2)cc1 → C1=CC2(C3CO3)C=C[C+]1C2: +71.8, 73.9
- C=C(C)C(=N)CNC → CC1=C([NH-])C[NH+](C)C1: +36.2, 45.2
- [CH2+]c1ccc(C2CCC2)cc1 → C1=CC2(C3CCC3)C=C[C+]1C2: +69.5, 70.7
- BN(CC)C(=O)C(=C)N=C → C=C1C(=O)N(CC)[BH2-][N+]1=C: -17.1, 3.6
- O=[N+]([O-])/C=C\S → [O-]N1C=C[SH+]O1: +60.2, 61.2
- [CH2+]c1ccc(C(F)F)cc1 → FC(F)C12C=C[C+](C=C1)C2: +68.0, 79.9
- [CH2+]c1ccc(Br)cc1 → BrC12C=C[C+](C=C1)C2: +73.2, 74.6